Calculated reaction energies (gas phase, electronic energies; relative to separate molecules; products apart, ions in contact; closed-shell steps only)

reactant: COCC(=O)[CH:1]([OH:2])[OH:3]
product: COCC(=O)[CH:1]=[O:3].[OH2:2]
bonds: broken C1-O2, O3-H4; formed O2-H4
reaction energy: +14.2 ± 0.3 kcal/mol

reactant: COC[C:1](C(O)[OH:3])=[O:2]
product: COC[C@:1]1([OH:2])[C@@H](O)[O:3]1
bonds: broken O3-H4; formed C1-O3, O2-H4
reaction energy: +15.0 ± 0.3 kcal/mol

reactant: OC(O)C([CH2:3][O:2][CH3:1])=[O:4]
product: OC(O)C(=[CH2:3])[OH:4].[CH2:1]=[O:2]
bonds: broken C1-H5, O2-C3; formed O4-H5
reaction energy: +16.9 ± 0.3 kcal/mol

reactant: CO[CH2:1]C(C(O)O)=[O:2]
product: CO/[CH:1]=C(\C(O)O)[OH:2]
bonds: broken C1-H3; formed O2-H3
reaction energy: +9.5 ± 0.3 kcal/mol

reactant: CO[CH2:1]C(C(O)O)=[O:2]
product: CO/[CH:1]=C(/C(O)O)[OH:2]
bonds: broken C1-H3; formed O2-H3
reaction energy: +6.9 ± 0.3 kcal/mol

* * *

reactant: CC[C@H]1[CH2:1][C@:2]1(CBr)[NH2:3]
product: CCC([CH3:1])[C:2](CBr)=[NH:3]
bonds: broken C1-C2, N3-H4; formed C1-H4
reaction energy: -11.1 ± 0.6 kcal/mol

reactant: CC[C@H]1C[C@@:1]1([NH2:2])[CH2:3]Br
product: Br[CH3:3].CCC1C[C:1]1=[NH:2]
bonds: broken C1-C3, N2-H4; formed C3-H4
reaction energy: +33.3 ± 0.6 kcal/mol

* * *

reactant: Cl/[CH:2]=C/C=[S:1]
product: Cl[CH:2]1C=C[S:1]1
bonds: formed S1-C2
reaction energy: +7.3 ± 0.4 kcal/mol

reactant: Cl/[CH:4]=[CH:3]/[CH:2]=[S:1]
product: Cl[C@@H:4]1[C@@H:2]2[S:1][C@@H:3]21
bonds: formed S1-C3, C2-C4
reaction energy: +28.3 ± 0.3 kcal/mol

reactant: S=[CH:1]/C=[CH:2]/Cl
product: S=[C:1]=C[CH2:2]Cl
bonds: broken C1-H3; formed C2-H3
reaction energy: +4.8 ± 0.4 kcal/mol

reactant: S=C/[CH:1]=[CH:2]/[Cl:3]
product: S=C[C:1]#[CH:2].[ClH:3]
bonds: broken C1-H4, C2-Cl3; formed Cl3-H4
reaction energy: +34.8 ± 0.4 kcal/mol

* * *

reactant: O=CS[NH2:1].O=[C:2](OCF)[Cl:3]
product: O=CS[NH:1][C:2](=O)OCF.[ClH:3]
bonds: broken N1-H4, C2-Cl3; formed N1-C2, H4-Cl3
reaction energy: -12.5 ± 0.7 kcal/mol

reactant: NSC=[O:1].O=[C:2]([Cl:3])[O:4][CH2:5]F
product: N/[S+]=C\[O:1][CH2:5]F.O=[C:2]=[O:4].[Cl-:3]
bonds: broken C2-Cl3, O4-C5; formed O1-C5
reaction energy: +6.9 ± 0.7 kcal/mol

reactant: O=CS[NH2:1].O=[C:2](Cl)[O:3]CF
product: FC[OH:3].O=CS[NH:1][C:2](=O)Cl
bonds: broken N1-H4, C2-O3; formed N1-C2, H4-O3
reaction energy: -0.9 ± 0.7 kcal/mol

* * *

reactant: CO[C:1]1([Cl:2])CC(F)=C[CH2:3]1
product: CO[C:1]1=[CH:3]C=C(F)C1.[ClH:2]
bonds: broken C1-Cl2, C3-H4; formed Cl2-H4
reaction energy: +16.9 ± 0.6 kcal/mol

reactant: CO[C:1]1([Cl:2])CC=C(F)[CH2:3]1
product: CO[C:1]1=[CH:3]C(F)=CC1.[ClH:2]
bonds: broken C1-Cl2, C3-H4; formed Cl2-H4
reaction energy: +14.3 ± 0.6 kcal/mol

reactant: FC1=CC[C:3]([O:2][CH3:1])([Cl:4])C1
product: FC1=CC[C:3](=[O:2])C1.[CH3:1][Cl:4]
bonds: broken C1-O2, C3-Cl4; formed C1-Cl4
reaction energy: +2.7 ± 0.6 kcal/mol

reactant: CO[C:1]1([Cl:2])CC=C(F)[CH2:3]1
product: CO[C@H:1]1CC=C(F)[C@H:3]1[Cl:2]
bonds: broken C1-Cl2, C3-H4; formed C1-H4, Cl2-C3
reaction energy: +5.3 ± 0.6 kcal/mol

reactant: FC1=[CH:4]C[C:3](Cl)([O:2][CH3:1])[CH2:5]1
product: FC([CH:4](C[C:3](Cl)=[O:2])[CH3:1])=[CH2:5]
bonds: broken C1-O2, C3-C5; formed C1-C4
reaction energy: -12.6 ± 0.6 kcal/mol

* * *

reactant: N#[C:5]/[C:2]([O-])=[CH:1]\[CH:3](F)[F:4]
product: N#[C:5][CH:3](F)[C:1]#[C:2][O-].[FH:4]
bonds: broken C1-H6, C2-C5, C3-F4; formed C3-C5, F4-H6
reaction energy: +15.0 ± 0.6 kcal/mol

* * *

reactant: N[NH:3]C(Br)Br.OC(F)[CH:1]=[S:2]
product: N[N:3](C(Br)Br)[C@@H:1]([C@H](O)F)[SH:2]
bonds: broken N3-H4; formed C1-N3, S2-H4
reaction energy: -23.2 ± 0.7 kcal/mol

reactant: BrC(Br)N[NH2:3].OC(F)[CH:1]=[S:2]
product: OC(F)[CH2:1][S:2][NH:3]NC(Br)Br
bonds: broken N3-H4; formed C1-H4, S2-N3
reaction energy: -16.4 ± 0.7 kcal/mol

* * *

reactant: C=[N:3]C#[N:2].CNC1(C)S[CH2:1]1
product: C=[NH+:3]/[C-]=[N:2]\[C@H:1]1S[C@@]1(C)NC
bonds: broken C1-H4; formed C1-N2, H4-N3
reaction energy: +38.2 ± 0.7 kcal/mol